Lowest calculated barriers found (gas phase, electronic energies; reactants and products apart; closed-shell steps only; from a machine-learned potential)

Reactant: N[C@@H]1O[C@@H]2CC[C@H]1C2=O
Product: N=C[C@H]1CC[C@@H](O)C1=O
Barrier: 39.5 ± 0.6 kcal/mol
Reaction energy: -0.5 ± 0.6 kcal/mol

Reactant: N[C@@H]1O[C@@H]2CC[C@H]1C2=O
Product: NC1=CCCC(C=O)O1
Barrier: 53.4 ± 0.7 kcal/mol
Reaction energy: +2.8 ± 0.6 kcal/mol

Reactant: N[C@@H]1O[C@@H]2CC[C@H]1C2=O
Product: N[C@H](O)[C@H]1CC=CC1=O
Barrier: 67.5 ± 0.6 kcal/mol
Reaction energy: -11.1 ± 0.7 kcal/mol

Reactant: N[C@@H]1O[C@@H]2CC[C@H]1C2=O
Product: N[C@H]1C=CC[C@H](C=O)O1
Barrier: 78.0 ± 0.6 kcal/mol
Reaction energy: +8.1 ± 0.6 kcal/mol

Reactant: N[C@@H]1O[C@@H]2CC[C@H]1C2=O
Product: N[C@@H]1O[C@@H]2CCC1=C2O
Barrier: 93.8 ± 0.7 kcal/mol
Reaction energy: +79.0 ± 0.7 kcal/mol

Reactant: O[C@@H](CS)[C@H](F)N1NN1
Product: N=[N+]([NH-])[C@@H](F)[C@@H](O)CS
Barrier: 38.0 ± 0.6 kcal/mol
Reaction energy: -22.5 ± 0.6 kcal/mol

Reactant: O[C@@H](CS)[C@H](F)N1NN1
Product: OC(CS)C(F)[NH+]1[N-]N1
Barrier: 59.3 ± 0.6 kcal/mol
Reaction energy: +35.4 ± 0.7 kcal/mol

Reactant: O[C@@H](CS)[C@H](F)N1NN1
Product: FC(/C=C\S)N1NN1.O
Barrier: 71.1 ± 0.6 kcal/mol
Reaction energy: +15.1 ± 0.6 kcal/mol

Reactant: O[C@@H](CS)[C@H](F)N1NN1
Product: F.O/C(=C\N1NN1)CS
Barrier: 75.5 ± 0.6 kcal/mol
Reaction energy: +9.7 ± 0.6 kcal/mol

Reactant: O[C@@H](CS)[C@H](F)N1NN1
Product: C=C(O)C(F)N1NN1.S
Barrier: 80.4 ± 0.6 kcal/mol
Reaction energy: +19.4 ± 0.6 kcal/mol

Reactant: C=C(CF)[C@@]12BCC[C@@H]1C2
Product: C=C(C)[C@]12C[C@H]1CCB2F
Barrier: 43.3 ± 0.7 kcal/mol
Reaction energy: -55.0 ± 0.7 kcal/mol

Reactant: C=C(CF)[C@@]12BCC[C@@H]1C2
Product: C=C1CCB/C1=C(/C)CF
Barrier: 65.2 ± 0.7 kcal/mol
Reaction energy: -8.1 ± 0.7 kcal/mol

Reactant: C=C(CF)[C@@]12BCC[C@@H]1C2
Product: C/C(CF)=C1/BCC=CC1
Barrier: 68.9 ± 0.7 kcal/mol
Reaction energy: -10.3 ± 0.7 kcal/mol

Reactant: C=C(CF)[C@@]12BCC[C@@H]1C2
Product: C=C(CF)C1=CCCCB1
Barrier: 74.9 ± 0.7 kcal/mol
Reaction energy: -11.7 ± 0.7 kcal/mol

Reactant: CC/C=C(/C)[BH2-][S+]=C=C(C)Cl
Product: CCC1/C(=C(/C)Cl)[S+]2[BH2-]C12C
Barrier: 13.2 ± 0.8 kcal/mol
Reaction energy: -34.5 ± 0.8 kcal/mol

Reactant: CC/C=C(/C)[BH2-][S+]=C=C(C)Cl
Product: C/C=C/C1(C)[BH2-][S+]1/C=C(/C)Cl
Barrier: 19.0 ± 0.8 kcal/mol
Reaction energy: -27.3 ± 0.8 kcal/mol

Reactant: CNC1(C)[C@@H](C)C[C@@H]1C
Product: C/C=C(\C)NC.C=CC
Barrier: 72.6 ± 2.1 kcal/mol
Reaction energy: +18.4 ± 0.7 kcal/mol

Reactant: CNC1(C)[C@@H](C)C[C@@H]1C
Product: CCCC(C)/C(C)=N/C
Barrier: 86.4 ± 0.6 kcal/mol
Reaction energy: -8.2 ± 0.6 kcal/mol

Reactant: CNC1(C)[C@@H](C)C[C@@H]1C
Product: C.CN=C1[C@@H](C)C[C@@H]1C
Barrier: 99.0 ± 2.1 kcal/mol
Reaction energy: +12.9 ± 0.6 kcal/mol

Reactant: C#CC(=C)C=O.C=CC(Br)CO
Product: C#CC1=CO[C@@H]([C@@H](Br)CO)CC1
Barrier: 19.1 ± 0.8 kcal/mol
Reaction energy: -32.9 ± 0.8 kcal/mol

Reactant: C#CC(=C)C=O.C=CC(Br)CO
Product: O=CC1=C=CC[C@@H]([C@@H](Br)CO)C1
Barrier: 31.4 ± 0.8 kcal/mol
Reaction energy: -21.6 ± 0.8 kcal/mol

Reactant: C#CC(=C)C=O.C=CC(Br)CO
Product: C#CC(=C)C(O)C/C=C(\Br)CO
Barrier: 31.8 ± 0.8 kcal/mol
Reaction energy: -14.3 ± 0.8 kcal/mol

Reactant: C#CC(=C)C=O.C=CC(Br)CO
Product: C#C[C@@H](C=O)COC[C@@H](Br)C=C
Barrier: 44.5 ± 0.8 kcal/mol
Reaction energy: -8.5 ± 0.8 kcal/mol